Lowest calculated barriers found (electronic energies, gas phase; relative to the pair in contact; ±0.6 kcal/mol)

reaction, barrier, reaction energy (kcal/mol)
CO.[C-]#CCF>>CO/C=[C-]\CF  21.4  8.3
C/C=C1\C=CC=[S+]1.O>>CC(O)c1ccc[sH+]1  31.0  21.2
C/C=C1\C=CC=[S+]1.O>>CCC1=[S+]C=CC1O  50.4  17.3
C/C=C1\C=CC=[S+]1.O>>CCC1=[S+]C(O)C=C1  60.2  7.6